Lowest calculated barriers found (gas phase, no zero-point energy; products apart)

Reactions of CC(=C=S)C#CCN

| product | barrier (kcal/mol) | reaction energy (kcal/mol) |
|---|---|---|
| CC([C]S)=C=C=CN | 43.5 ± 0.7 | 42.7 ± 0.6 |
| CC(=C=S)C1=[C-]C[NH2+]1 | 60.1 ± 0.6 | 58.6 ± 0.6 |
| C#CC(C)=C=S.C=N | 79.2 ± 0.6 | 24.9 ± 0.6 |
| C=C1C(=S)/C1=C\CN | 80.8 ± 2.1 | 15.8 ± 0.6 |

Reactions of CC[C@@H]([C@H](C)Br)[C@@H](N)O

| product | barrier (kcal/mol) | reaction energy (kcal/mol) |
|---|---|---|
| CC[C@H](C=O)[C@H](C)Br.N | 39.2 ± 0.6 | 9.7 ± 0.6 |
| Br.C/C=C(\CC)C(N)O | 50.0 ± 0.7 | 19.6 ± 0.7 |
| Br.C=C[C@H](CC)[C@@H](N)O | 50.0 ± 0.6 | 21.4 ± 0.7 |
| CC[C@H](C=N)[C@H](C)Br.O | 54.0 ± 0.6 | 11.2 ± 0.6 |
| CC/C(=C\N)C(C)Br.O | 55.1 ± 0.6 | 10.5 ± 0.6 |

Reactions of C[C@@H]1O[C@]12C[C@]2(C)O

| product | barrier (kcal/mol) | reaction energy (kcal/mol) |
|---|---|---|
| CC(=O)[C@]1(C)O[C@H]1C | 46.6 ± 2.0 | -34.2 ± 0.3 |
| CC(=O)[C@H]1C[C@]1(C)O | 61.8 ± 2.0 | -37.8 ± 0.3 |